Lowest calculated barriers found (gas phase, electronic energies; from a machine-learned potential)

Reactant: C=NC1OC(C)=C(F)B1C
Product: C=[N+]=C=[B-](C)C(F)C(C)=O
Barrier: 39.4 ± 0.7 kcal/mol
Reaction energy: +14.2 ± 0.7 kcal/mol

Reactant: C=NC1OC(C)=C(F)B1C
Product: C=[NH+]C1OC(C)=C(F)[B-]1=C
Barrier: 49.9 ± 0.7 kcal/mol
Reaction energy: +44.6 ± 0.7 kcal/mol

Reactant: C=NC1OC(C)=C(F)B1C
Product: C[B-]1=C(F)C2(C)CN=C[O+]12
Barrier: 66.7 ± 0.7 kcal/mol
Reaction energy: +27.4 ± 0.7 kcal/mol

Reactant: C=NC1OC(C)=C(F)B1C
Product: [CH]NC1[O+]=C(C)C(F)=[B-]1C
Barrier: 84.4 ± 0.7 kcal/mol
Reaction energy: +38.2 ± 0.7 kcal/mol

* * *

Reactant: CPC1SN1CNS
Product: CP/C=[N+](\[S-])CNS
Barrier: 29.9 ± 0.6 kcal/mol
Reaction energy: -8.3 ± 0.6 kcal/mol

Reactant: CPC1SN1CNS
Product: CPC1NCNSS1
Barrier: 42.8 ± 0.6 kcal/mol
Reaction energy: -36.0 ± 0.6 kcal/mol

Reactant: CPC1SN1CNS
Product: CPC=S=NCNS
Barrier: 48.5 ± 0.6 kcal/mol
Reaction energy: +13.2 ± 0.6 kcal/mol

Reactant: CPC1SN1CNS
Product: C/P=C/[NH+]([S-])CNS
Barrier: 50.8 ± 0.6 kcal/mol
Reaction energy: +9.1 ± 0.6 kcal/mol

Reactant: CPC1SN1CNS
Product: CPC(S)/N=C\NS
Barrier: 57.9 ± 2.1 kcal/mol
Reaction energy: -16.4 ± 0.6 kcal/mol